Loss of hydrogen fluoride: 10 computed examples (gas phase, no zero-point energy; products apart; closed-shell steps only; ±2 kJ/mol)

reaction energy, barrier in kJ/mol
- CC(F)OOBr → C=COOBr.F: 90, 265
- C[C@@H]1CC(N)=C(F)[C@](F)(S)N1 → CC1CC(N)=C(F)C(S)=N1.F: 24, 131
- C=C1C=C(F)NCC1 → C=C1C#CNCC1.F: 323, 419
- COC(O)CF → C=C(O)OC.F: 32, 308
- COC(O)(CCO)CC(F)(F)F → COC(O)(C=C(F)F)CCO.F: 130, 305
- C=C/C(C)=N/CC(O)F → C=C/C(C)=N/CC=O.F: 72, 209
- COC(C)(O)F → COC(C)=O.F: -7, 123
- CC(F)CC(=N)N → C/C=C/C(=N)N.F: 59, 254
- CC1(C)CSC1(C)F → C=C1SCC1(C)C.F: 65, 220
- C/C=C1\C(F)C1(C)C → C=CC1=CC1(C)C.F: 91, 305